Calculated reaction path (gas phase, electronic energies; machine-learned potential, ±3 kJ/mol)

C[C@@H]1CNPC=N[C@]1(C)O → CC(=O)C(C)CNPC=N

23
reactant, positions in Å
C -1.39 -1.34 0.62
C -0.53 -0.74 -0.49
C 0.89 -1.30 -0.46
N 1.60 -1.09 0.80
P 2.15 0.49 1.06
C 0.62 1.46 1.41
N -0.46 1.51 0.73
C -0.65 0.80 -0.53
C 0.22 1.44 -1.60
O -2.01 1.03 -0.89
H -2.43 -1.05 0.49
H -1.07 -0.99 1.60
H -1.32 -2.43 0.61
H -0.96 -1.05 -1.45
H 1.50 -0.88 -1.26
H 0.84 -2.38 -0.65
H 1.08 -1.48 1.57
H 2.51 0.34 2.42
H 0.65 2.11 2.29
H -0.02 2.50 -1.66
H 1.29 1.34 -1.40
H 0.00 0.98 -2.57
H -2.28 1.79 -0.36

23
transition state, 167 kJ/mol above the reactant
C -1.44 -1.41 0.46
C -0.52 -0.80 -0.58
C 0.92 -1.28 -0.42
N 1.52 -0.98 0.89
P 2.10 0.58 1.16
C 0.56 1.55 1.47
N -0.42 1.47 0.67
C -0.71 0.73 -0.67
C 0.17 1.38 -1.74
O -2.00 1.12 -0.72
H -2.47 -1.11 0.26
H -1.20 -1.07 1.47
H -1.37 -2.50 0.45
H -0.85 -1.14 -1.57
H 1.57 -0.86 -1.18
H 0.95 -2.37 -0.55
H 0.97 -1.37 1.64
H 2.42 0.44 2.52
H 0.46 2.22 2.32
H -0.07 2.44 -1.78
H 1.24 1.26 -1.57
H -0.08 0.93 -2.70
H -1.53 1.79 0.46

23
product, 9 kJ/mol relative to the reactant
C -1.67 -1.27 0.09
C -0.54 -0.95 -0.87
C 0.84 -1.26 -0.27
N 1.13 -0.62 1.00
P 1.70 0.96 1.05
C 0.49 1.76 2.16
N -0.55 1.14 2.55
C -0.61 0.49 -1.36
C 0.31 0.88 -2.49
O -1.36 1.30 -0.86
H -2.64 -1.12 -0.38
H -1.62 -0.62 0.97
H -1.60 -2.31 0.42
H -0.63 -1.57 -1.77
H 1.63 -0.98 -0.97
H 0.91 -2.34 -0.13
H 0.48 -0.85 1.74
H 2.69 0.90 2.06
H 0.73 2.79 2.45
H -0.13 1.71 -3.04
H 1.26 1.22 -2.07
H 0.52 0.05 -3.16
H -1.13 1.74 3.14

Bond lengths, start to saddle to product (Å; atoms in order): N7–C8 1.46, 1.56, 3.96; O10–H23 0.96, 1.44, 4.03; N7–H23 2.14, 1.17, 1.02